[1,5] hydrogen shift, calculated (gas phase, electronic energies; closed-shell steps only; from a machine-learned potential)

reaction energy in kcal/mol
- C/C=C(\C=S)C(C)C → C=C/C(=C\S)C(C)C: 3.0 ± 0.6
- CC1=C2C(=O)C2CC1 → C=C1CCC2C(O)=C12: 11.0 ± 0.3
- CSc1cc(O)[nH]n1 → CSc1cc(O)n[nH]1: -2.3 ± 0.6
- Nc1ccn[nH]1 → Nc1cc[nH]n1: -2.6 ± 0.4
- C[Si](C)(C)c1ccn[nH]1 → C[Si](C)(C)c1cc[nH]n1: 1.5 ± 0.6
- Nc1cc[nH]n1 → NC1=CCN=N1: 24.5 ± 0.4
- Cc1cc(C=O)[nH]n1 → Cc1cc(C=O)n[nH]1: 0.1 ± 0.6
- Cc1ccn[nH]1 → CC1C=CN=N1: 28.4 ± 0.4
- OCc1cc(C(F)(F)F)[nH]n1 → OCC1=CC(C(F)(F)F)N=N1: 26.4 ± 0.8
- COCc1cc(N)[nH]n1 → COCC1=CC(N)N=N1: 29.1 ± 0.6
- C=C(C)c1cc(C(=O)OC)n[nH]1 → C=C(C)C1C=C(C(=O)OC)N=N1: 33.2 ± 0.8
- CC(=O)c1ccn[nH]1 → CC(=O)C1C=CN=N1: 33.6 ± 0.6
- CC(=O)Nc1ccn[nH]1 → CC(=O)NC1C=CN=N1: 32.7 ± 0.6
- CS(=O)c1cc(C(F)F)[nH]n1 → C[S+](O)[c-]1cc(C(F)F)nn1: 23.4 ± 0.8
- O=C1C=C[SiH]1F → OC1=CC=[Si]1F: 43.8 ± 0.4